Isomers, calculated energies in kJ/mol (gas phase, no zero-point energy; best shapes found; ±2 kJ/mol)

C/C=C(/BC(C)OCC)CC < C=C[C@H](B[C@H](C)OCC)CC < CCO[C@@H](C)B1[C@@H](C)[C@H]1CC
0, 21, 66

CNC(=O)C1NB1P < CNC(=O)C(=[NH2+])[BH-]=P < CNC(=O)C(=N)BP < C/N=C(/O)C(=N)BP < C/[NH+]=C(\O)C(=N)[B-]#[PH2]
0, 32, 39, 116, 277

CC(/C=C/CF)=C\F < C/C(=C\C=C/F)CF ≈ CC(=C/F)/C=C/CF < C/C(=C\C=C\F)CF < C/C(=C/C=C\F)CF < C=C(/C=C/CF)CF < C=CC=C(CF)CF < FCC1=CC(CF)C1 < C=C(CF)[C@@H]1C[C@H]1F
0, 1, 1, 3, 4, 14, 16, 51, 59

C=C1CCCP1C < C=CC(=C)P(C)C < C=CC1(C)CP1C < CP(C)C1=CCC1 < C=CC(C)=P(=C)C
0, 62, 72, 96, 193